Calculated reactions (electronic energies, gas phase; relative to the pair in contact; products in contact; machine-learned potential)

reactant: C=[N+]([O-])[O-:2].S=[C:1]=NCBr
product: C=[N+]([O-])[O:2]/[C:1]([S-])=N\CBr
bonds: formed C1–O2
reaction energy: -1.5 ± 0.6 kcal/mol
barrier: 6.4 ± 0.6 kcal/mol

reactant: C=[N+]([O-])[O-:3].S=C=N[CH2:1][Br:2]
product: C=[N+]([O-])[O:3][CH2:1]N=C=S.[Br-:2]
bonds: broken C1–Br2; formed C1–O3
reaction energy: -16.0 ± 0.7 kcal/mol
barrier: 12.1 ± 0.8 kcal/mol

reactant: C(=N[CH2:1][Br:3])=[S:2].[O-][N+]([O-])=[CH2:4]
product: O=[N+]([O-])[CH2:4][S:2][C]N=[CH2:1].[Br-:3]
bonds: broken C1–Br3; formed S2–C4
reaction energy: +6.6 ± 0.8 kcal/mol
barrier: 23.5 ± 0.6 kcal/mol

reactant: S=C=[N:1]CBr.[O-][N+]([O-])=[CH2:2]
product: [O-]N([O-])[CH2:2][N:1](C#[S+])CBr
bonds: formed N1–C2
reaction energy: +13.2 ± 0.6 kcal/mol
barrier: 27.0 ± 0.7 kcal/mol

reactant: C=[N+]([O-])[O-:3].S=C=[N:2][CH2:1]Br
product: C=[N+]([O-])[O:3][CH2:1]Br.[S-]C#[N:2]
bonds: broken C1–N2; formed C1–O3
reaction energy: -10.0 ± 0.6 kcal/mol
barrier: 30.1 ± 0.6 kcal/mol

reactant: BrCN=C=[S:1].C=[N+:2]([O-])[O-:3]
product: BrCN=C=[S:1]=[O:3].C=[N:2][O-]
bonds: broken N2–O3; formed S1–O3
reaction energy: +38.1 ± 2.1 kcal/mol
barrier: 51.3 ± 0.7 kcal/mol